Calculated reactions, lowest barriers found (gas phase, no zero-point energy; products apart)

# C[C@H](CCO)[C@](C)(N)S

| product | barrier (kcal/mol) | reaction energy (kcal/mol) | kind |
|---|---|---|---|
| C[C@H](CCO)[C@](C)([NH3+])[S-] | 26.3 ± 0.6 | 9.6 ± 0.6 | [1,3] hydrogen shift |
| C=C(S)C(C)CCO.N | 71.3 ± 0.6 | 15.4 ± 0.6 | loss of ammonia |
| C.CC(CCO)C(=N)S | 84.3 ± 2.1 | 10.8 ± 0.6 | loss of methane |

# O=C1NC2SN12

| product | barrier (kcal/mol) | reaction energy (kcal/mol) | kind |
|---|---|---|---|
| N=CSN=C=O | 42.4 ± 0.5 | -24.3 ± 0.4 |  |